Hydrogen shift: 6 computed examples (gas phase, no zero-point energy; closed-shell steps only)

barrier, reaction energy in kcal/mol
- CB1NCCCN1 → C[BH-]1NCCC=[NH+]1: 75.1 ± 0.5, 45.5 ± 0.5
- C=C1CCNC=N1 → C=C1CC=[NH+]C[N-]1: 93.2 ± 2.1, 53.2 ± 0.5
- P[C@@]12C[C@@H](C=CN1)NO2 → P[C@@]12C[C@@H](C=C[N-]1)[NH2+]O2: 52.1 ± 0.6, 39.6 ± 0.6
- NNC1C=C([O-])O[SiH]=[NH+]1 → NNC1=CC(=O)O[SiH2]N1: 7.3 ± 2.1, -71.5 ± 2.1
- CC1(C)OCCNC1Cl → CC1(C)O[CH-]C[NH2+]C1Cl: 81.7 ± 0.6, 77.8 ± 0.6
- CC(O)N1CCN=C(Cl)[SiH2]1 → CC(O)[NH+]1CC=N[C-](Cl)[SiH2]1: 65.5 ± 0.7, 45.4 ± 0.7